[R]c1cc(=O)[nH]c(=O)[nH]1 (hydrogen shift): calculated barriers for 19 substituents R (gas phase, electronic energies; closed-shell steps only; lowest routes found; from a machine-learned potential, ±0.8 kcal/mol)

R = 2-hydroxyethyl: O=c1cc(CCO)[nH]c(=O)[nH]1 → O=C1CC(CCO)=[NH+]C([O-])=N1

R,barrier / kcal/mol,reaction energy / kcal/mol
cyclopropyl,84,40
phenyl,84,41
phenoxy,84,36
4-chlorophenyl,85,42
tert-butyl,85,40
propargyl,85,41
isopropyl,85,40
2-furyl,85,40
hydroxymethyl,86,41
ethyl,86,41
propynyl,86,42
vinyl,86,42
allyl,86,42
2-oxopropyl,86,42
carboxymethyl,86,42
cyclobutyl,86,40
carbamoyl,88,47
dihydroxyboryl,88,46
2-hydroxyethyl,89,42